Calculated reactions, lowest barriers found (electronic energies, gas phase; relative to separate molecules; products apart, ions in contact)

{
  "reactant": "CNC(CN)N=O",
  "reactions_kcal_mol": [
    {
      "product": "C=N.CN/C=N/O",
      "barrier": 31,
      "reaction_energy": 5,
      "error": 1
    },
    {
      "product": "C=N.CN/C=N\\O",
      "barrier": 39,
      "reaction_energy": 6,
      "error": 1
    },
    {
      "product": "CNC(C=[NH2+])N[O-]",
      "barrier": 51,
      "reaction_energy": 27,
      "error": 2,
      "type": "[1,3] hydrogen shift"
    },
    {
      "product": "CNC1CNN1O",
      "barrier": 63,
      "reaction_energy": 20,
      "error": 1
    }
  ]
}

{
  "reactant": "CC1=C=C(C(C)O)OC(=O)C1",
  "reactions_kcal_mol": [
    {
      "product": "C=C(C)C#CC(C)O.O=C=O",
      "barrier": 24,
      "reaction_energy": -24,
      "error": 1,
      "type": "retro-[4+2] cycloaddition"
    },
    {
      "product": "C=C=O.CC#CC(=O)C(C)O",
      "barrier": 41,
      "reaction_energy": 12,
      "error": 1,
      "type": "retro-[4+2] cycloaddition"
    },
    {
      "product": "C[C@H]1C2=C([C@H](C)O)OC(=O)[C@@H]21",
      "barrier": 56,
      "reaction_energy": 5,
      "error": 2
    },
    {
      "product": "CC1=C2O[C@H](C)[C@H]2OC(=O)C1",
      "barrier": 70,
      "reaction_energy": -27,
      "error": 2
    }
  ]
}

{
  "reactant": "C=C(C)/N=C\\[Si-]=[OH+]",
  "reactions_kcal_mol": [
    {
      "product": "CC1(C)N=C[Si-]=[O+]1",
      "barrier": 29,
      "reaction_energy": -23,
      "error": 1
    },
    {
      "product": "C=C(C)[Si]1(O)C=N1",
      "barrier": 34,
      "reaction_energy": -20,
      "error": 1
    },
    {
      "product": "C=NC(=C)C.[O+]#[Si-]",
      "barrier": 46,
      "reaction_energy": 0,
      "error": 1
    },
    {
      "product": "C=C(C)NC1[O+]=[Si-]1",
      "barrier": 60,
      "reaction_energy": 7,
      "error": 1
    },
    {
      "product": "C=C1C[Si](O)=CN1",
      "barrier": 68,
      "reaction_energy": -8,
      "error": 1
    }
  ]
}

{
  "reactant": "C=C=C(N)C(C)(C)OC",
  "reactions_kcal_mol": [
    {
      "product": "C=CC(N)=C(C)C.C=O",
      "barrier": 46,
      "reaction_energy": -2,
      "error": 1,
      "type": "loss of formaldehyde"
    },
    {
      "product": "C=C[C@]1(N)C[C@@]1(C)OC",
      "barrier": 56,
      "reaction_energy": 1,
      "error": 1
    },
    {
      "product": "C=C(C)C1(N)OC1(C)C",
      "barrier": 72,
      "reaction_energy": -17,
      "error": 1
    },
    {
      "product": "C=C1C(C)(C)C1(N)OC",
      "barrier": 76,
      "reaction_energy": 8,
      "error": 2
    },
    {
      "product": "COC1(C)CC(C)=C1N",
      "barrier": 92,
      "reaction_energy": -11,
      "error": 1
    }
  ]
}

{
  "reactant": "N=C1CC=CO1.OC(S)C#CS",
  "reactions_kcal_mol": [
    {
      "product": "OC(S)C#C[S-].[NH2+]=C1CC=CO1",
      "barrier": 1,
      "reaction_energy": 0,
      "error": 1,
      "type": "hydrogen transfer between molecules"
    },
    {
      "product": "N=C1CC[C@H](C(=C=S)[C@H](O)S)O1",
      "barrier": 16,
      "reaction_energy": -42,
      "error": 1,
      "type": "addition"
    },
    {
      "product": "NC1(C(S)=C=C(O)S)CC=CO1",
      "barrier": 35,
      "reaction_energy": -18,
      "error": 1,
      "type": "addition"
    }
  ]
}

{
  "reactant": "C=CC(=C)C(P)(C=C)CP",
  "reactions_kcal_mol": [
    {
      "product": "C=C[C@]1(C)P[C@@]1(C=C)CP",
      "barrier": 51,
      "reaction_energy": -8,
      "error": 2
    },
    {
      "product": "C=C=CCC/C=C(\\P)CP",
      "barrier": 53,
      "reaction_energy": 7,
      "error": 1,
      "type": "[3,3] sigmatropic shift"
    },
    {
      "product": "C=CC(=C)C1(P)CCPC1",
      "barrier": 53,
      "reaction_energy": -25,
      "error": 1
    },
    {
      "product": "C=CC1(CP)PCCC1=C",
      "barrier": 83,
      "reaction_energy": -24,
      "error": 1
    }
  ]
}

{
  "reactant": "C=C(C)O/C(Cl)=C(/C)Cl",
  "reactions_kcal_mol": [
    {
      "product": "C#CC.CC(Cl)C(=O)Cl",
      "barrier": 52,
      "reaction_energy": 14,
      "error": 1
    },
    {
      "product": "C=C=C.CC(Cl)C(=O)Cl",
      "barrier": 55,
      "reaction_energy": 15,
      "error": 1
    },
    {
      "product": "C=C(C)Cl.CC(Cl)=C=O",
      "barrier": 71,
      "reaction_energy": 16,
      "error": 1
    },
    {
      "product": "C#CC.C/C(Cl)=C(/O)Cl",
      "barrier": 74,
      "reaction_energy": 28,
      "error": 1
    },
    {
      "product": "C=C=C(Cl)OC(=C)C.Cl",
      "barrier": 81,
      "reaction_energy": 35,
      "error": 1,
      "type": "loss of hydrogen chloride"
    }
  ]
}

{
  "reactant": "CSC(F)/C(C)=C/Br",
  "reactions_kcal_mol": [
    {
      "product": "C/C(=C\\F)CBr.C=S",
      "barrier": 47,
      "reaction_energy": 26,
      "error": 1
    },
    {
      "product": "CS/C=C(/C)C(F)Br",
      "barrier": 60,
      "reaction_energy": -1,
      "error": 1,
      "type": "[1,3] shift of a group"
    },
    {
      "product": "CS[C@]1(C)[C@@H](Br)[C@H]1F",
      "barrier": 72,
      "reaction_energy": 13,
      "error": 2
    },
    {
      "product": "C/C(C=S)=C\\Br.CF",
      "barrier": 85,
      "reaction_energy": 20,
      "error": 1,
      "type": "loss of fluoromethane"
    },
    {
      "product": "CSC(F)/C=C(\\C)Br",
      "barrier": 96,
      "reaction_energy": 2,
      "error": 1
    }
  ]
}